Computed reactions, easiest found (gas phase, electronic energies; products apart; closed-shell steps only; ±0.7 kcal/mol)

CN(N)C/C(O)=N/S
* CN(N)C/C(O)=[NH+]/[S-], barrier 43 kcal/mol; energy change -5 kcal/mol
* CN1CC(O)(NS)N1, barrier 57 kcal/mol; energy change 12 kcal/mol
* C/N=C/C(O)=N/S.N, barrier 58 kcal/mol; energy change -12 kcal/mol
* C=C(O)NS.C=NN, barrier 60 kcal/mol; energy change 21 kcal/mol
* CN(N)/C=C(\O)NS, barrier 67 kcal/mol; energy change 10 kcal/mol

NC[C@H](O)C[C@@H](CO)CBr
* Br.C=C(CO)CC(O)CN, barrier 60 kcal/mol; energy change 23 kcal/mol
* NC[C@H](O)C[C@H](Br)CCO, barrier 72 kcal/mol; energy change 0 kcal/mol
* C=C(CBr)CC(O)CN.O, barrier 74 kcal/mol; energy change 12 kcal/mol
* N/C=C/CC(CO)CBr.O, barrier 76 kcal/mol; energy change 13 kcal/mol
* CC(CO)CBr.NCC=O, barrier 93 kcal/mol; energy change 17 kcal/mol
* C=O.NCC(O)CCCBr, barrier 99 kcal/mol; energy change 21 kcal/mol
* O.OC[C@@H](CBr)C[C@H]1CN1, barrier 102 kcal/mol; energy change 27 kcal/mol